Easiest reactions found, calculated (gas phase, no zero-point energy; products apart; machine-learned potential)

From CCC(P)N(NC)SC
* C=S.CCC(P)NNC, ΔE 19.7 ± 0.7 kcal/mol, Ea = 51.1 ± 0.6 kcal/mol
* CC/C=N\SC.CNP, ΔE -12.9 ± 0.6 kcal/mol, Ea = 57.4 ± 0.6 kcal/mol

---

From F[C@@]12C[C@@H](CO1)S2
* FC1=CC(S)CO1, ΔE -7.1 ± 0.5 kcal/mol, Ea = 36.8 ± 0.5 kcal/mol
* C=C(F)OCC=S, ΔE 9.9 ± 0.5 kcal/mol, Ea = 38.3 ± 0.7 kcal/mol
* O=C(F)CC1CS1, ΔE -26.6 ± 0.5 kcal/mol, Ea = 46.5 ± 2.1 kcal/mol
* O=CCCC(F)=S, ΔE -14.5 ± 0.5 kcal/mol, Ea = 61.0 ± 0.5 kcal/mol

---

From COP(=O)(CC(N)=O)OC
* COP1(O)(OC)CC(=O)N1, ΔE 32.5 ± 0.7 kcal/mol, Ea = 40.9 ± 0.7 kcal/mol
* COP(=O)(CC(=N)O)OC, ΔE 14.6 ± 0.7 kcal/mol, Ea = 48.9 ± 0.7 kcal/mol
* COP1(O)(OC)CC(=N)O1, ΔE 35.7 ± 0.7 kcal/mol, Ea = 50.1 ± 0.7 kcal/mol
* C=P(O)(OC)OC.N=C=O, ΔE 59.5 ± 0.7 kcal/mol, Ea = 57.0 ± 0.7 kcal/mol
* COP(=O)(/C=C(/N)O)OC, ΔE 10.1 ± 0.7 kcal/mol, Ea = 58.2 ± 0.7 kcal/mol
* COP(=O)(/C=C(\N)O)OC, ΔE 16.5 ± 0.7 kcal/mol, Ea = 59.2 ± 0.7 kcal/mol
* COP1(O)(CC(N)=O)CO1, ΔE 49.6 ± 0.7 kcal/mol, Ea = 71.0 ± 0.7 kcal/mol